Lowest calculated barriers found (gas phase, no zero-point energy; reactants and products apart; closed-shell steps only; from a machine-learned potential)

Start: C1=NOC12CP2.CP(O)C#CN
  CP(O)C(=C=N)[C@H]1NO[C@@]12CP2   Ea = 20.2 ± 0.9 kcal/mol, ΔE -25.1 ± 0.8 kcal/mol

Start: CCC(N)C(=O)COCO
  CC[C@H](N)[C@]1(O)COCO1   Ea = 40.3 ± 0.7 kcal/mol, ΔE -8.2 ± 0.7 kcal/mol
  C=O.CCC(N)C(=O)CO   Ea = 49.3 ± 0.7 kcal/mol, ΔE 14.7 ± 0.7 kcal/mol
  C=C(O)C(N)CC.O=CO   Ea = 60.8 ± 0.7 kcal/mol, ΔE -2.7 ± 0.7 kcal/mol
  CCC=N.COCO.[C-]#[O+]   Ea = 84.8 ± 0.7 kcal/mol, ΔE 23.8 ± 0.7 kcal/mol

Start: C[C@H](F)[C@]1(C)CBO1
  B=O.C=C(C)C(C)F   Ea = 33.9 ± 0.6 kcal/mol, ΔE 5.7 ± 0.6 kcal/mol
  C=CC1(C)CBO1.F   Ea = 60.9 ± 0.6 kcal/mol, ΔE 17.5 ± 0.6 kcal/mol
  C[C@H]1CBO[C@]1(C)F   Ea = 73.6 ± 0.6 kcal/mol, ΔE -23.5 ± 0.6 kcal/mol

Start: CC(=O)N(S)C=S
  CC(=O)/N=C/SS   Ea = 36.9 ± 0.5 kcal/mol, ΔE -4.7 ± 0.5 kcal/mol
  C/C(=N\S)OC=S   Ea = 42.8 ± 0.5 kcal/mol, ΔE 17.8 ± 0.5 kcal/mol
  C=C=O.S/C=N/S   Ea = 48.2 ± 0.5 kcal/mol, ΔE 39.3 ± 0.5 kcal/mol
  CC(=O)[NH+]([S-])C=S   Ea = 54.6 ± 0.5 kcal/mol, ΔE 31.1 ± 0.5 kcal/mol
  C=C(O)N(S)C=S   Ea = 70.1 ± 0.5 kcal/mol, ΔE 20.4 ± 0.5 kcal/mol

Start: C[C@H]1NC[C@H](Br)CO1
  C=CNCC(Br)CO   Ea = 58.6 ± 0.6 kcal/mol, ΔE 15.0 ± 0.6 kcal/mol
  C/C=N/CC(Br)CO   Ea = 60.0 ± 0.6 kcal/mol, ΔE 10.1 ± 0.6 kcal/mol
  C/C=N\CC(Br)CO   Ea = 63.8 ± 0.6 kcal/mol, ΔE 13.5 ± 0.6 kcal/mol
  C=COCC(Br)CN   Ea = 80.3 ± 0.6 kcal/mol, ΔE 21.5 ± 0.6 kcal/mol
  BrC1CN=COC1.C   Ea = 98.6 ± 0.6 kcal/mol, ΔE 13.1 ± 0.6 kcal/mol

Start: C=CCC(=C)C(=C)O
  C=C1CC(C)CC1=O   Ea = 46.8 ± 0.3 kcal/mol, ΔE -29.1 ± 0.3 kcal/mol
  C=C1CCCCC1=O   Ea = 49.8 ± 0.3 kcal/mol, ΔE -29.5 ± 0.3 kcal/mol
  C=C1CC(C)OC1=C   Ea = 54.9 ± 0.3 kcal/mol, ΔE -13.1 ± 0.3 kcal/mol
  C#C.C=C(C)C(=C)O   Ea = 69.3 ± 0.3 kcal/mol, ΔE 36.6 ± 0.3 kcal/mol

Start: CC1=CC=C(F)C1(C)Cl
  CC1=C(C)C(F)(Cl)C=C1   Ea = 32.6 ± 0.7 kcal/mol, ΔE -1.4 ± 0.6 kcal/mol
  CC1=C(F)C=CC1(C)Cl   Ea = 34.0 ± 0.7 kcal/mol, ΔE -1.9 ± 0.6 kcal/mol
  CC1=C(Cl)C(C)(F)C=C1   Ea = 49.6 ± 0.6 kcal/mol, ΔE -1.3 ± 0.6 kcal/mol
  CC1(C)C=CC(F)=C1Cl   Ea = 50.0 ± 0.6 kcal/mol, ΔE 0.9 ± 0.6 kcal/mol
  C=C1C(C)=CC=C1F.Cl   Ea = 56.4 ± 0.6 kcal/mol, ΔE 14.7 ± 0.6 kcal/mol
  C=C1C=C[C@H](F)[C@@]1(C)Cl   Ea = 74.3 ± 0.7 kcal/mol, ΔE -1.4 ± 0.6 kcal/mol

Start: C=C1CCCCC1CC
  C=CCC(CC)C(=C)C   Ea = 68.2 ± 0.4 kcal/mol, ΔE 20.4 ± 0.4 kcal/mol

Start: CO/C(C)=C(\SC)C(N)=O
  C=C(OC)/C(SC)=C(/N)O   Ea = 28.4 ± 0.7 kcal/mol, ΔE 15.3 ± 0.7 kcal/mol
  CO/C(C)=C(\SC)C(=N)O   Ea = 44.5 ± 0.7 kcal/mol, ΔE 14.3 ± 0.7 kcal/mol
  C=C(OC)/C(SC)=C(\[NH3+])[O-]   Ea = 49.9 ± 0.7 kcal/mol, ΔE 37.5 ± 0.7 kcal/mol
  CO[C@H](C)[C@@]1(SC)OC1=N   Ea = 63.6 ± 0.7 kcal/mol, ΔE 40.0 ± 0.7 kcal/mol
  C=C=C(SC)C(N)=O.CO   Ea = 77.1 ± 0.7 kcal/mol, ΔE 33.5 ± 0.7 kcal/mol

Start: COC1=C[C]OC1
  COC1=C[C@H]2O[C@@H]12   Ea = 69.2 ± 0.3 kcal/mol, ΔE 11.7 ± 0.3 kcal/mol
  C1=CC2(CO1)CO2   Ea = 91.7 ± 0.3 kcal/mol, ΔE -29.0 ± 0.3 kcal/mol

Start: CC1C[SiH2]/C(=C\O)N1
  C[C@H]1C[SiH2][C@H](C=O)N1   Ea = 54.6 ± 0.6 kcal/mol, ΔE -8.8 ± 0.6 kcal/mol
  C[C@H]1C[SiH2][C@@H](C=O)N1   Ea = 55.2 ± 0.6 kcal/mol, ΔE -8.2 ± 0.6 kcal/mol
  C=CC[SiH2]C(=N)CO   Ea = 59.8 ± 0.6 kcal/mol, ΔE 10.5 ± 0.6 kcal/mol
  CC1C[SiH2]C(CO)=N1   Ea = 62.4 ± 0.6 kcal/mol, ΔE -6.6 ± 0.6 kcal/mol
  CC1[CH-][SiH2]/C(=C\O)[NH2+]1   Ea = 67.6 ± 0.6 kcal/mol, ΔE 55.4 ± 0.6 kcal/mol
  C=CC[SiH2]/C(N)=C\O   Ea = 73.3 ± 0.6 kcal/mol, ΔE 12.0 ± 0.6 kcal/mol

Start: COC(S)(N(C)C)N(C)S
  COC([S-])(N(C)S)[NH+](C)C   Ea = 25.0 ± 0.7 kcal/mol, ΔE 3.4 ± 0.7 kcal/mol
  CN(C)C(=S)N(C)S.CO   Ea = 33.5 ± 0.7 kcal/mol, ΔE -7.7 ± 0.7 kcal/mol
  CN(C)C(=O)N(C)S.CS   Ea = 56.3 ± 0.8 kcal/mol, ΔE -23.2 ± 0.7 kcal/mol
  CN(C)C(=O)S.CN(C)S   Ea = 61.5 ± 0.7 kcal/mol, ΔE -16.3 ± 0.7 kcal/mol
  CN(C)C.CN(S)C(=O)S   Ea = 61.6 ± 0.7 kcal/mol, ΔE -16.2 ± 0.7 kcal/mol